Calculated relative energies of isomers, kcal/mol (gas phase, electronic energies; best shapes found; from a machine-learned potential, ±0.6 kcal/mol)

CSN1[C@H](F)N=C(C)[C@@]1(O)F  0.0
CSNC(F)/N=C(/C)C(=O)F  7.5
CSN/C(F)=N\C(C)=C(/O)F  22.1

---

CCN(C)C(C)=O  0.0
CCO/C(C)=N/C  16.1
C=C(O)N(C)CC  24.1
C=C([O-])[NH+](C)CC  37.6

---

BN/C(=C\CC)C(=C)OC  0.0
CCC1BCC(OC)=C1N  11.6
BC(CC)C(=N)C(=C)OC  33.5
B[C@]1(CC)C(=N)[C@]1(C)OC  53.2

---

C=C(C#CCN)OC  0.0
COC(C)=C=C=CN  1.9
COC(C)=C=C1CN1  19.2